Lowest calculated barriers found (gas phase, electronic energies; reactants and products apart; closed-shell steps only)

**C=CC(S)C=S.C=N/C(C)=C/P**

| product | reaction energy (eV) | barrier (eV) | kind |
|---|---|---|---|
| C=C[C@H](S)[C@@H]1CN=C(C)[C@@H](P)S1 | -1.80 ± 0.04 | 0.54 ± 0.04 | [4+2] cycloaddition |
| C=N[C@](C)(C=P)[C@H](C)[C@H](S)C=S | -0.75 ± 0.04 | 1.27 ± 0.04 | addition |
| C=N/C(C)=C/PCCC(S)C=S | -1.22 ± 0.04 | 2.98 ± 0.04 | addition |

**FC#CN1NOO1**

| product | reaction energy (eV) | barrier (eV) | kind |
|---|---|---|---|
| O=[NH+]N([O-])C#CF | -2.72 ± 0.02 | 0.36 ± 0.09 | ring opening |
| [O-]O/[NH+]=N/C#CF | -0.84 ± 0.02 | 0.56 ± 0.09 | ring opening |
| [O-]O/[NH+]=N\C#CF | -0.88 ± 0.02 | 0.64 ± 0.09 | ring opening |

**O=NC1NS1.O=NNCCO**

| product | reaction energy (eV) | barrier (eV) | kind |
|---|---|---|---|
| N=CN=O.O=NSNCCO | -0.28 ± 0.09 | 2.25 ± 0.09 |  |